[R]C1C(=O)NC1C(=C)C: calculated barriers against R (gas phase, no zero-point energy; closed-shell steps only; lowest routes found; ±0.8 kcal/mol)

R = cyanomethyl: C=C(C)[C@@H]1NC(=O)[C@@H]1CC#N → C=C(C)C(CCC#N)N=C=O

| R | barrier (kcal/mol) | reaction energy (kcal/mol) |
|---|---|---|
| isopropenyl | 99.7 | -6.9 |
| H | 99.7 | -7.4 |
| cyanomethyl | 100.2 | -5.3 |
| acetoxy | 100.6 | -9.4 |
| 2-hydroxyethyl | 103.1 | -2.2 |